Isomers by computed energy, kJ/mol (gas phase, electronic energies; best shapes found)

isomer,energy
CC(=O)OCC(=N)CCl,0
CC(=O)O/C=C(/N)CCl,12 ± 3
C[C@]1(O)OCC(=N)[C@@H]1Cl,32 ± 3
C=C1OCC(N)(CCl)O1,62 ± 3
CC1OC/C(=C\Cl)NO1,233 ± 3

isomer,energy
C=C1NCB(C)N1,0
C=C=NB(C)CN,130 ± 2
C#CNB(C)CN,172 ± 2
C=C=[NH+][B-]1(C)CN1,281 ± 2
C=C=[NH+]/[B-](C)=C/N,288 ± 9

isomer,energy
C=C=CC(C)C(=S)CF,0
C=C=CC(C)/C(S)=C\F,5 ± 3
C#CCS/C(=C\C)CF,20 ± 3

isomer,energy
C[C@H]1N[C@]2(O)CO[C@@]1(C)O2,0
C=C(OCC(=O)O)C(C)N,25 ± 3
C=C1OCC(O)(O)NC1C,41 ± 3
C[C@H]1N2C(O)(O)CO[C@]12C,73 ± 3
C=C=C(C)NC(O)(O)CO,134 ± 3
C=C([OH+][CH2-])C(C)N=C(O)O,419 ± 3

isomer,energy
CCC(O)(CCl)N(C)C=S,0
CC[C@]1(CCl)O[C@@H](S)N1C,94 ± 3
CCC1(CCl)OC([S-])[NH+]1C,153 ± 3

isomer,energy
CCO/P=C/C=O,0
CCOPC=C=O,5 ± 2
CCOP1CC1=O,74 ± 2
CCOP1=CC=1O,84 ± 2
CCOPC#CO,134 ± 2

isomer,energy
CS(=O)C(=N)Cc1ccncc1,0
CS(=O)C1=NC2CN=CC=C2C1,96 ± 4
[CH2-][S+]1OC2C=NC=CC2CC1=N,240 ± 4

isomer,energy
N=CCC(F)(F)F,0
N/C=C/C(F)(F)F,0
N=CC(F)(F)CF,70 ± 2

isomer,energy
C=CCC[O+]=C,0
[CH2+]/C=C/COC,30 ± 1
[CH2+]/C=C\COC,35 ± 1

isomer,energy
C#Cc1ccc(C)[nH]1,0
C#CC(=N)CC#CC,198 ± 2
C#CC1(N)CC1=C=C,305 ± 2